Easiest reactions found, calculated (electronic energies, gas phase; products apart; closed-shell steps only)

Start: COC(O)(CC(N)=O)N(C)C

| product | barrier (kJ/mol) | reaction energy (kJ/mol) | kind |
|---|---|---|---|
| COC(O)(CC(=N)O)N(C)C | 205 ± 3 | 68 ± 3 | [1,3] hydrogen shift |
| CN(C)/C(O)=C/C(N)=O.CO | 224 ± 3 | 84 ± 3 | loss of methanol |
| COC(O)(/C=C(\N)O)N(C)C | 278 ± 3 | 106 ± 3 | [1,3] hydrogen shift |
| COC(C)(O)N(C)C.N=C=O | 379 ± 3 | 84 ± 3 | loss of isocyanic acid |


Start: C#CC(=N)C(=O)CO

| product | barrier (kJ/mol) | reaction energy (kJ/mol) | kind |
|---|---|---|---|
| C#CC(=N)C1(O)CO1 | 251 ± 2 | 85 ± 2 |  |
| C=C1OCC(=O)C1=N | 255 ± 2 | -104 ± 2 |  |
| C#CC1=NC1(O)CO | 263 ± 9 | 124 ± 2 |  |
| C#CC(=N)/C(O)=C\O | 309 ± 2 | 26 ± 2 | [1,3] hydrogen shift |
| N=C1C=COCC1=O | 357 ± 2 | -127 ± 2 |  |


Start: NC1(OF)NCCO1

| product | barrier (kJ/mol) | reaction energy (kJ/mol) | kind |
|---|---|---|---|
| NC1(F)OCCNO1 | 104 ± 3 | -193 ± 2 |  |
| NC1=NCCO1.OF | 116 ± 2 | 42 ± 2 |  |
| N=C(NCCO)OF | 219 ± 2 | 28 ± 2 |  |


Start: C=NC(C)C(C)C

| product | barrier (kJ/mol) | reaction energy (kJ/mol) | kind |
|---|---|---|---|
| C/C=N/C.C=CC | 238 ± 2 | 94 ± 2 | loss of propene |
| C=C(C)C(C)NC | 275 ± 2 | 21 ± 2 |  |
| C=[NH+][C-](C)C(C)C | 286 ± 2 | 123 ± 2 | [1,2] hydrogen shift |
| [CH]NC(C)C(C)C | 347 ± 2 | 150 ± 2 | [1,2] hydrogen shift |
| C[C@H]1CC=N[C@H]1C.[H][H] | 454 ± 2 | 60 ± 2 | loss of hydrogen |